Reactions found by calculation (gas phase, electronic energies; reactants and products apart; closed-shell steps only)

CC1(C)CN([OH:2])/C1=[CH:1]/C>>CC1(C)C[N+]([O-:2])=C1[CH2:1]C
broken O2–H3; formed C1–H3
Ea = 156 ± 3 kJ/mol; ΔE -29 ± 3 kJ/mol

C/C=[C:1]1/[N:2](O)[CH2:3][C:4]1(C)C>>CC=[C:1]=[N:2]O.C[C:4](C)=[CH2:3]
broken C1–C4, N2–C3
Ea = 238 ± 3 kJ/mol; ΔE +98 ± 3 kJ/mol

C/C=[C:1]1\C(C)(C)C[N:2]1[OH:3]>>C/C=[CH:1]\C(C)(C)C[N:2]=[O:3]
broken C1–N2, O3–H4; formed C1–H4
Ea = 276 ± 9 kJ/mol; ΔE +23 ± 3 kJ/mol

C/C=C1\C(C)(C)[CH2:3][N:1]1[OH:2]>>C/C=C(\C(C)(C)[CH3:3])[N:1]=[O:2]
broken N1–C3, O2–H4; formed C3–H4
Ea = 399 ± 3 kJ/mol; ΔE +6 ± 3 kJ/mol

---

C(=[N:2][CH2:1]C#[CH:4])=[NH:3]>>C(=[CH2:1])=[CH:4][NH:3]C#[N:2]
broken C1–N2; formed N3–C4
Ea = 144 ± 2 kJ/mol; ΔE -21 ± 2 kJ/mol

C(=[N:1]C[C:3]#[CH:4])=[NH:2]>>C([N:1]1C[C:3]1=[CH2:4])#[N:2]
broken N2–H5; formed N1–C3, C4–H5
Ea = 195 ± 2 kJ/mol; ΔE +20 ± 2 kJ/mol

N=[C:2]=N[CH2:1][C:3]#[CH:4]>>N=[C:2]1N=[CH:1][CH:3]=[CH:4]1
broken C1–H5; formed C2–C4, C3–H5
Ea = 297 ± 2 kJ/mol; ΔE -147 ± 2 kJ/mol

C#CC[N:1]=C=[NH:2]>>C#CC[NH:1]C#[N:2]
broken N2–H3; formed N1–H3
Ea = 330 ± 2 kJ/mol; ΔE -13 ± 2 kJ/mol

---

Cc1ccc(CN=[C:1]=[NH:2])cc1.[PH3:3]>>Cc1ccc(C/N=[CH:1]/[NH:2][PH2:3])cc1
broken P3–H4; formed C1–H4, N2–P3
Ea = 243 ± 9 kJ/mol; ΔE -101 ± 4 kJ/mol

---

CN(N)C(=C=[N:2][NH2:3])[NH2:1]>>CN(N)C(C#[N:2])=[NH:1].[NH3:3]
broken N1–H4, N2–N3; formed N3–H4
Ea = 95 ± 2 kJ/mol; ΔE -175 ± 2 kJ/mol

CN(N)C([NH2:1])=[C:2]=NN>>CN(N)C(=[NH:1])/[CH:2]=N/N
broken N1–H3; formed C2–H3
Ea = 120 ± 2 kJ/mol; ΔE -117 ± 2 kJ/mol

CN(N)C(N)=[C:1]=N[NH2:2]>>CN(N)/C(N)=[CH:1]\N=[NH:2]
broken N2–H3; formed C1–H3
Ea = 167 ± 3 kJ/mol; ΔE -78 ± 2 kJ/mol

C[N:1]([NH2:2])[C:3](N)=C=[N:4]N>>C[N:1]=[NH:2].N[C:3]#C[NH:4]N
broken N1–C3, N2–H5; formed N4–H5
Ea = 246 ± 2 kJ/mol; ΔE +129 ± 2 kJ/mol

N[N:2]([CH3:1])[C:3](N)=C=[N:4]N>>N[C:3]#C[NH:4]N.N[N:2]=[CH2:1]
broken C1–H5, N2–C3; formed N4–H5
Ea = 254 ± 3 kJ/mol; ΔE +119 ± 2 kJ/mol

---

C#CCC[N:1]=C=[NH:2].[CH:3]#[N:4]>>C#CCC[N:1](C#[N:2])[CH:3]=[NH:4]
broken N2–H5; formed N1–C3, H5–N4
Ea = 126 ± 3 kJ/mol; ΔE -68 ± 3 kJ/mol

N=C=NC[CH2:1]C#[CH:2].[CH:3]#[N:4]>>N=C=NC[CH:1]=C=[CH:2][CH:3]=[NH:4]
broken C1–H5; formed C2–C3, H5–N4
Ea = 143 ± 3 kJ/mol; ΔE -42 ± 3 kJ/mol

C#CC[CH2:1]N=[C:2]=N.[CH:3]#[N:4]>>C#CC/[CH:1]=N/[C:2](=N)[N:4]=[CH2:3]
broken C1–H5; formed C2–N4, H5–C3
Ea = 176 ± 3 kJ/mol; ΔE -15 ± 3 kJ/mol

C#CC[CH2:1]N=[C:2]=N.[CH:3]#[N:4]>>C#CC/[CH:1]=N\[C:2](=N)[CH:3]=[NH:4]
broken C1–H5; formed C2–C3, H5–N4
Ea = 177 ± 3 kJ/mol; ΔE -26 ± 3 kJ/mol

N=C=NC[CH2:1]C#[CH:2].[CH:3]#[N:4]>>N=C=NC[CH:1]=C=[CH:2][N:4]=[CH2:3]
broken C1–H5; formed C2–N4, H5–C3
Ea = 189 ± 3 kJ/mol; ΔE -6 ± 3 kJ/mol

C#CCCN=C=[NH:1].[CH:2]#[N:3]>>C#CCCN=C=[N:1][CH:2]=[NH:3]
broken N1–H4; formed N1–C2, H4–N3
Ea = 248 ± 3 kJ/mol; ΔE -36 ± 3 kJ/mol

---

CC/C(N=[S:1])=[C:2](/Cl)C(N)N>>CCC1=N[S:1][C:2]1(Cl)C(N)N
formed S1–C2
Ea = 90 ± 9 kJ/mol; ΔE -91 ± 9 kJ/mol

CC/C(N=[S:1])=[C:2](/Cl)C(N)[NH2:3]>>CC/C(=N/[SH:1])[C@:2]1(Cl)[C@H](N)[NH:3]1
broken N3–H4; formed S1–H4, C2–N3
Ea = 155 ± 9 kJ/mol; ΔE -25 ± 9 kJ/mol

---

CN(C)[C:2]1=[CH:1]C(=O)NC1=O.c1c[cH:4]cn[cH:3]1>>CN(C)[C@@:2]12C(=O)NC(=O)[C@@H:1]1[C@@H:3]1C=C[C@H:4]2C=N1
formed C1–C3, C2–C4
Ea = 123 ± 5 kJ/mol; ΔE +9 ± 5 kJ/mol

CN(C)[C:3]1=CC(=O)[NH:2][C:1]1=O.c1ccncc1>>CN(C)/[CH:3]=C/C(=O)[N:2]=[C:1]=O.c1ccncc1
broken C1–C3, N2–H4; formed C3–H4
Ea = 242 ± 5 kJ/mol; ΔE +60 ± 5 kJ/mol

---

C1=[CH:3]SCN1[OH:2].CO[C@@H]1C[C@@H]1[NH2:1]>>C1=[N+]([O-:2])CS[CH2:3]1.CO[C@@H]1C[C@@H]1[NH2:1]
broken N1–H4, O2–H5; formed N1–H5, H4–C3
Ea = 127 ± 4 kJ/mol; ΔE -11 ± 4 kJ/mol

---

N=C=NC[c:1]1ccc(Cl)c[cH:2]1.[O+](=[O:3])[O-:4]>>N=C=NC[C@:1]12C=CC(Cl)=C[C@H:2]1[O:3]O[O:4]2
formed C1–O4, C2–O3
Ea = 46 ± 4 kJ/mol; ΔE -107 ± 4 kJ/mol

---

C[N+](=[CH2:3])[O-:4].FCCN=[C:1]=[NH:2]>>CN1[CH2:3][NH:2]/[C:1](=N/CCF)[O:4]1
formed C1–O4, N2–C3
Ea = 75 ± 3 kJ/mol; ΔE -132 ± 3 kJ/mol

C[N+](=[CH2:3])[O-:4].N=[C:2]=[N:1]CCF>>CN1[CH2:3][N:1](CCF)[C:2](=N)[O:4]1
formed N1–C3, C2–O4
Ea = 80 ± 3 kJ/mol; ΔE -151 ± 3 kJ/mol

---

C1=[CH:3]C[CH:4]=C1.N=C=NC[CH:1]=[CH2:2]>>N=C=NC[C@@H:1]1[CH2:2][C@H:3]2C=C[C@@H:4]1C2
formed C1–C4, C2–C3
Ea = 84 ± 3 kJ/mol; ΔE -121 ± 3 kJ/mol

C1=C[CH:4]=[CH:3]C1.C=CC[N:1]=C=[NH:2]>>C=CC[N:1](C#[N:2])[CH:4]1C=CC[CH2:3]1
broken N2–H5; formed N1–C4, H5–C3
Ea = 115 ± 3 kJ/mol; ΔE -86 ± 3 kJ/mol

C1=C[CH:3]=[CH:4]C1.C=C[CH2:1]N=[C:2]=N>>C=C/[CH:1]=N/[C:2](=N)[CH:4]1CC=C[CH2:3]1
broken C1–H5; formed C2–C4, H5–C3
Ea = 134 ± 3 kJ/mol; ΔE -102 ± 3 kJ/mol

C1=[CH:2]C[CH:3]=C1.C=CCN=C=[NH:1]>>C=CCN=C=[N:1][CH:2]1C=C[CH2:3]C1
broken N1–H4; formed N1–C2, H4–C3
Ea = 177 ± 3 kJ/mol; ΔE -59 ± 3 kJ/mol

C1=C[CH:3]=[CH:2]C1.C=CCN=C=[NH:1]>>C=CCN=C=[N:1][CH:2]1CC=C[CH2:3]1
broken N1–H4; formed N1–C2, H4–C3
Ea = 231 ± 3 kJ/mol; ΔE -57 ± 3 kJ/mol

---

FC(F)(F)C[N:1]=C=[NH:2].[CH:3]#[N:4]>>FC(F)(F)C[N:1](C#[N:2])[CH:3]=[NH:4]
broken N2–H5; formed N1–C3, H5–N4
Ea = 118 ± 3 kJ/mol; ΔE -52 ± 3 kJ/mol

N=[C:2]=N[CH2:1]C(F)(F)F.[CH:3]#[N:4]>>N=[C:2](/N=[CH:1]\C(F)(F)F)[CH:3]=[NH:4]
broken C1–H5; formed C2–C3, H5–N4
Ea = 180 ± 3 kJ/mol; ΔE +1 ± 3 kJ/mol

N#[CH:3].N=[C:2]=[N:1]CC(F)(F)F>>N#[C:3][C:2](=N)[NH:1]CC(F)(F)F
broken C3–H4; formed N1–H4, C2–C3
Ea = 187 ± 3 kJ/mol; ΔE -102 ± 3 kJ/mol

FC(F)(F)C[N:1]=C=[NH:2].[CH:3]#[N:4]>>FC(F)(F)C[N:1](C#[N:2])[N:4]=[CH2:3]
broken N2–H5; formed N1–N4, H5–C3
Ea = 206 ± 3 kJ/mol; ΔE +51 ± 3 kJ/mol

FC(F)(F)CN=C=[NH:1].[CH:2]#[N:3]>>FC(F)(F)CN=C=[N:1][CH:2]=[NH:3]
broken N1–H4; formed N1–C2, H4–N3
Ea = 242 ± 3 kJ/mol; ΔE -29 ± 3 kJ/mol

N=C=NC[C:1](F)(F)[F:2].[CH:3]#[N:4]>>N=C=NC[C:1](F)(F)/[N:4]=[CH:3]\[F:2]
broken C1–F2; formed C1–N4, F2–C3
Ea = 377 ± 3 kJ/mol; ΔE -7 ± 3 kJ/mol